Easiest reactions found, calculated (gas phase, no zero-point energy; reactants and products apart; closed-shell steps only; machine-learned potential)

product, barrier, reaction energy (kcal/mol)

# CN(C=O)C1NOC1(C)C
CC(C)=O.CN(C=N)C=O	43.3 ± 2.1	-40.6 ± 0.7  (retro-[2+2] cycloaddition)

# CC[C@H](O)C[Si@@H](C)CC
CC/C=C/[SiH](C)CC.O	64.9 ± 0.6	+12.4 ± 0.6  (loss of water)
CC/C=C\[SiH](C)CC.O	65.2 ± 0.6	+13.6 ± 0.6  (loss of water)
C/C=C/C[SiH](C)CC.O	70.2 ± 0.6	+11.7 ± 0.6  (loss of water)
CCC=O.CC[SiH](C)C	83.0 ± 0.6	+10.8 ± 0.6
CCC(O)C[Si](C)(C)C	110.6 ± 2.1	-14.1 ± 0.6

# COC(C)C(=O)N(C)O
COC(C)C(=O)[NH+](C)[O-]	55.1 ± 0.6	+26.8 ± 0.6  ([1,2] hydrogen shift)
C=NC(=O)C(C)OC.O	68.7 ± 0.6	-13.6 ± 0.6  (loss of water)
CCOC.C[N+]([O-])=C=O	77.7 ± 0.7	+62.9 ± 0.7

# BC/C=C/O.OC1(Cl)SS1
BC/C=C/OSC(O)(S)Cl	43.4 ± 2.1	-2.0 ± 0.7

# CC1(C)CC1(Cl)C#N
C=C(C#N)C(C)(C)Cl	51.2 ± 0.6	-10.6 ± 0.6
C=C(C)CC(Cl)=C=N	52.8 ± 0.6	+21.0 ± 0.6
C=C(C)CC(Cl)C#N	65.3 ± 0.6	-4.2 ± 0.6
C=C(C)C(C)(Cl)C#N	74.2 ± 0.6	-5.8 ± 0.6
CC1(C)CN=C=C1Cl	77.9 ± 2.1	+60.2 ± 2.1  ([1,3] shift of a group)
CC1(C)C=C1C#N.Cl	80.1 ± 2.1	+39.3 ± 0.6  (loss of hydrogen chloride)

# C=C1[C@H]2C=N[C@]1(C)S2
C=C1C(C)=N[C@H]2S[C@@H]12	15.6 ± 0.6	-27.7 ± 0.6  ([1,3] shift of a group)
C=C1C=CN2SC12C	22.9 ± 2.1	-9.7 ± 0.6  ([1,3] shift of a group)